Calculated start, saddle point and product (gas phase, electronic energies; from a machine-learned potential, ±3 kJ/mol)

C=C=C1PCC1OC(C)=N → C=C(NC(C)=O)C1=CCP1 ([3,3] sigmatropic shift)

Start (Å)
C 2.8 -0.1 1.2
C 1.8 -0.7 0.6
C 0.9 -1.4 -0.1
P 0.5 -3.1 -0.4
C -1.1 -2.2 -0.4
C -0.4 -0.9 -0.6
O -1.1 0.2 0.1
C -0.7 1.4 -0.2
C -1.4 2.4 0.6
N 0.1 1.6 -1.2
H 3.6 0.3 0.7
H 2.7 -0.1 2.3
H 0.7 -3.1 -1.8
H -1.6 -2.3 0.6
H -1.9 -2.5 -1.2
H -0.4 -0.6 -1.7
H -1.2 2.2 1.7
H -1.2 3.4 0.4
H -2.5 2.3 0.5
H 0.3 2.6 -1.3

Saddle point (Å), 137 kJ/mol above the start
C 2.7 0.2 0.7
C 1.6 -0.2 0.1
C 0.7 -1.2 -0.2
P 0.6 -3.0 -0.2
C -1.2 -2.4 -0.2
C -0.7 -1.0 -0.6
O -1.4 0.2 -0.1
C -0.7 1.3 -0.0
C -1.4 2.4 0.5
N 0.6 1.3 -0.4
H 3.3 1.0 0.3
H 3.1 -0.3 1.6
H 0.6 -3.2 -1.6
H -1.5 -2.3 0.8
H -1.9 -2.8 -0.8
H -0.8 -0.9 -1.7
H -1.7 2.2 1.5
H -0.8 3.3 0.5
H -2.3 2.6 -0.1
H 1.1 2.1 -0.1

Product (Å), -111 kJ/mol from the start
C 2.3 -0.2 0.9
C 1.0 -0.1 0.4
C 0.3 -1.2 -0.1
P 0.6 -3.0 0.0
C -1.0 -2.8 -1.0
C -0.9 -1.4 -0.7
O -1.5 0.9 1.2
C -0.7 1.6 0.6
C -1.0 3.1 0.3
N 0.5 1.2 0.2
H 2.9 0.6 1.2
H 2.7 -1.2 1.0
H 1.5 -3.2 -1.1
H -1.9 -3.3 -0.5
H -0.9 -3.1 -2.0
H -1.6 -0.6 -0.9
H -1.5 3.5 1.1
H -0.1 3.7 0.0
H -1.7 3.1 -0.6
H 1.2 1.9 -0.1

Changing bonds at start, saddle and product (Å; atoms numbered as listed): C6-O7 1.42, 1.47, 3.03; C2-N10 3.40, 1.79, 1.42